[4+2] cycloaddition, calculated (gas phase, no zero-point energy; relative to separate molecules; closed-shell steps only; machine-learned potential, ±3 kJ/mol)

(barrier; kJ/mol)
C=C=NC#CC.COCC#N | C=C1N=C=C(C)C(COC)=N1 | 89
C=C1NC1=C.Cc1ncnoc1=O | CC1=NC=NOC12CC1=C(CO2)N1 | 183
ClC(Cl)=C1NN1.NC(=O)/C=C\Cl | NC1=CC(Cl)C(Cl)(Cl)C2(NN2)O1 | 209
CP1CCC=N1.S=C/C(Br)=C\Cl | CP1CC[C@H]2SC=C(Br)[C@H](Cl)N21 | 28
O=C1C=C1Br.S=CO/C=N/Br | Br/N=C/O[C@H]1OC2=C[C@@]2(Br)S1 | 98
O=C1C=C1Br.S=CO/C=N/Br | S=CO[C@H]1OC2=C(Br)[C@@H]2N1Br | 130
C=C=C=CF.N=C=C(F)C=O | C=C=C1C(=N)C(F)=COC1F | 95
C#C/C=C(\C)F.CC1=C(F)P1O | C[C@]12P(O)[C@@]1(F)C=C=C[C@]2(C)F | 115
O=C=C1C2=CC12.O=CC1(Br)C=C1 | O=C[C@]1(Br)[C@H]2[C@@H]3C4=C(C(=O)[C@H]21)[C@@H]43 | 28
C=CCP(C)O.O=c1cncno1 | CP(O)C[C@H]1CN2C=N[C@H]1C(=O)O2 | 82
C=C=C=CF.N=C=C(F)C=O | N=C1C(=C=CF)COC=C1F | 128
S=C1NS1.c1nnns1 | N1=NN2S[C@H]1S[C@@]21NS1 | 153